C=C=CSC with 7 partners: lowest calculated barriers found (gas phase, no zero-point energy; relative to the pair in contact; products in contact; from a machine-learned potential)

| partner | products | barrier (kcal/mol) | reaction energy (kcal/mol) |
|---|---|---|---|
| bromide | [CH2-]/C(Br)=C\SC | 27.0 ± 0.6 | +25.0 ± 0.6 |
| chloride | [CH2-]/C(Cl)=C\SC | 22.9 ± 0.4 | +17.7 ± 0.4 |
| cyanomethanide | CC#N.[CH-]=C=CSC | 9.8 ± 0.6 | -4.4 ± 0.6 |
| hydroperoxide ion | C=C([O-])/C=[S+]\C.[OH-] | 10.1 ± 0.5 | -19.1 ± 2.1 |
| methoxide | COC/[C-]=C\SC | 6.3 ± 0.5 | -3.2 ± 0.5 |
| hydroxide | C=C=CS[CH2-].O | 7.0 ± 0.4 | +3.6 ± 0.4 |
| methaniminium | C=C(/C=[S+]\C)CN | 0.6 ± 0.5 | -26.6 ± 0.5 |